Easiest reactions found, calculated (gas phase, no zero-point energy; relative to separate molecules; products apart, ions in contact; closed-shell steps only; from a machine-learned potential)

reactant: C=C(F)C(C=O)C(C)(C)Br
product: Br.C=C(F)C(C=O)=C(C)C
barrier: 47 ± 1 kcal/mol
reaction energy: 16 ± 1 kcal/mol

reactant: C=C(F)C(C=O)C(C)(C)Br
product: Br.C=C(C)C(C=O)C(=C)F
barrier: 48 ± 1 kcal/mol
reaction energy: 21 ± 1 kcal/mol

reactant: C=C(F)C(C=O)C(C)(C)Br
product: C=C(C)Br.C=C(F)/C=C/O
barrier: 58 ± 1 kcal/mol
reaction energy: 28 ± 1 kcal/mol

reactant: C=C(F)C(C=O)C(C)(C)Br
product: C=C(F)C(C)(C)C(Br)C=O
barrier: 63 ± 1 kcal/mol
reaction energy: 1 ± 1 kcal/mol

reactant: C=C(F)C(C=O)C(C)(C)Br
product: C=C(F)[C@H](C=O)[C@@H](C)CBr
barrier: 63 ± 1 kcal/mol
reaction energy: 1 ± 1 kcal/mol

reactant: C=C(F)C(C=O)C(C)(C)Br
product: C=C(F)/C(=C\O)C(C)(C)Br
barrier: 66 ± 1 kcal/mol
reaction energy: 3 ± 1 kcal/mol

reactant: C=C(F)C(C=O)C(C)(C)Br
product: C=C=C(C=O)C(C)(C)Br.F
barrier: 67 ± 1 kcal/mol
reaction energy: 20 ± 1 kcal/mol

reactant: C[C@H]1C[C@@H]2CCOP2C1=O
product: C/C=C/CC(C)C(=O)P=O
barrier: 75 ± 1 kcal/mol
reaction energy: 25 ± 1 kcal/mol

reactant: C[C@H]1C[C@@H]2CCOP2C1=O
product: CC1C/C=C/CO/P=C/1O
barrier: 75 ± 1 kcal/mol
reaction energy: 44 ± 1 kcal/mol

reactant: C[C@H]1C[C@@H]2CCOP2C1=O
product: C=C[C@H]1C[C@H](C)C(=O)P1O
barrier: 81 ± 1 kcal/mol
reaction energy: 8 ± 1 kcal/mol

reactant: C[C@H]1C[C@@H]2CCOP2C1=O
product: C/C=C\C1CCOP1.[C-]#[O+]
barrier: 82 ± 1 kcal/mol
reaction energy: 23 ± 1 kcal/mol

reactant: C[C@H]1C[C@@H]2CCOP2C1=O
product: C[C@H]1C[C@H](CC=O)PC1=O
barrier: 86 ± 1 kcal/mol
reaction energy: 16 ± 1 kcal/mol

reactant: C[C@H]1C[C@@H]2CCOP2C1=O
product: CC1/C=C/CCO/P=C/1O
barrier: 99 ± 1 kcal/mol
reaction energy: 74 ± 1 kcal/mol

reactant: CCNC12N=[PH]1N2.Sc1c[nH]oss1
product: CCNC12N=P1(C1(S)CNOSS1)N2
barrier: 36 ± 1 kcal/mol
reaction energy: -31 ± 1 kcal/mol

reactant: CCNC12N=[PH]1N2.Sc1c[nH]oss1
product: CCN/C(=N/PN)n1cc(S)sso1
barrier: 42 ± 1 kcal/mol
reaction energy: -26 ± 1 kcal/mol

reactant: CC(C)C1(CO)CN=C1Cl
product: C=N/C(Cl)=C(\CO)C(C)C
barrier: 40 ± 1 kcal/mol
reaction energy: 0 ± 1 kcal/mol

reactant: CC(C)C1(CO)CN=C1Cl
product: C=N/C(Cl)=C(/CO)C(C)C
barrier: 43 ± 1 kcal/mol
reaction energy: 1 ± 1 kcal/mol

reactant: CC(C)C1(CO)CN=C1Cl
product: C=O.CC(C)C1=C(Cl)NC1
barrier: 43 ± 1 kcal/mol
reaction energy: 30 ± 1 kcal/mol

reactant: CC(C)C1(CO)CN=C1Cl
product: C=CC.OCC1=C(Cl)NC1
barrier: 64 ± 1 kcal/mol
reaction energy: 37 ± 1 kcal/mol

reactant: CC(C)C1(CO)CN=C1Cl
product: C=C(CO)C(C)C.N#CCl
barrier: 65 ± 2 kcal/mol
reaction energy: 14 ± 1 kcal/mol

reactant: CC(C)C1(CO)CN=C1Cl
product: CC(C)C(C=O)C/N=C/Cl
barrier: 75 ± 1 kcal/mol
reaction energy: -9 ± 1 kcal/mol

reactant: CC(C)C1(CO)CN=C1Cl
product: CC(C)C1(O)CN=C(Cl)C1
barrier: 86 ± 1 kcal/mol
reaction energy: -25 ± 1 kcal/mol

reactant: CC(C)C1(CO)CN=C1Cl
product: C=O.CC(C)C1CN=C1Cl
barrier: 94 ± 1 kcal/mol
reaction energy: 20 ± 1 kcal/mol

reactant: C[C@H](F)O[C@H](C)S
product: CC(O)F.CC=S
barrier: 44 ± 1 kcal/mol
reaction energy: 17 ± 1 kcal/mol

reactant: C[C@H](F)O[C@H](C)S
product: C=COC(C)S.F
barrier: 54 ± 1 kcal/mol
reaction energy: 23 ± 1 kcal/mol

reactant: C[C@H](F)O[C@H](C)S
product: C=COC(C)F.S
barrier: 62 ± 1 kcal/mol
reaction energy: 24 ± 1 kcal/mol

reactant: C[C@H](F)O[C@H](C)S
product: C=CS.CC(O)F
barrier: 68 ± 1 kcal/mol
reaction energy: 19 ± 1 kcal/mol

reactant: C[C@H](F)O[C@H](C)S
product: C=CF.CC(O)S
barrier: 79 ± 1 kcal/mol
reaction energy: 28 ± 1 kcal/mol

reactant: CC(CO)N=S.CCC(=N)NC
product: CCC(=N)N(C)SNC(C)CO
barrier: 23 ± 1 kcal/mol
reaction energy: -31 ± 1 kcal/mol

reactant: C#CCC1(C)CC=N1
product: C=C=CC1CC(C)=N1
barrier: 37 ± 1 kcal/mol
reaction energy: -3 ± 1 kcal/mol

reactant: C#CCC1(C)CC=N1
product: C#CC/C(C)=N\C=C
barrier: 38 ± 1 kcal/mol
reaction energy: -4 ± 1 kcal/mol

reactant: C#CCC1(C)CC=N1
product: C#CCC(=C)C.C#N
barrier: 53 ± 2 kcal/mol
reaction energy: 3 ± 1 kcal/mol

reactant: C#CCC1(C)CC=N1
product: C=C=C.CC1=CC=N1
barrier: 77 ± 1 kcal/mol
reaction energy: 58 ± 1 kcal/mol

reactant: C#CCC1(C)CC=N1
product: [C-]#[N+]C(C)(C)CC#C
barrier: 78 ± 1 kcal/mol
reaction energy: -7 ± 1 kcal/mol

reactant: CC#CPC.CC(=C=O)CP
product: CP=C=C(C)C(=O)C(C)CP
barrier: 30 ± 1 kcal/mol
reaction energy: -34 ± 1 kcal/mol

reactant: CC#CPC.CC(=C=O)CP
product: CC#CP(C)C(C)(C=O)CP
barrier: 36 ± 2 kcal/mol
reaction energy: -31 ± 1 kcal/mol

reactant: CC(=C=S)C(O)CN
product: CC1=C([S-])[NH2+]CC1O
barrier: 8 ± 1 kcal/mol
reaction energy: -4 ± 1 kcal/mol

reactant: CC(=C=S)C(O)CN
product: CC#CS.NCC=O
barrier: 41 ± 1 kcal/mol
reaction energy: 29 ± 1 kcal/mol

reactant: CC(=C=S)C(O)CN
product: C/C(=C/CN)C(O)=S
barrier: 51 ± 1 kcal/mol
reaction energy: -15 ± 1 kcal/mol

reactant: CC(=C=S)C(O)CN
product: CC#CS.N/C=C/O
barrier: 55 ± 1 kcal/mol
reaction energy: 38 ± 1 kcal/mol

reactant: CC(=C=S)C(O)CN
product: CC=C=S.NCC=O
barrier: 66 ± 1 kcal/mol
reaction energy: 18 ± 1 kcal/mol

reactant: CCSC(S)Br
product: Br.CCSC=S
barrier: 31 ± 1 kcal/mol
reaction energy: 10 ± 1 kcal/mol

reactant: CCSC(S)Br
product: CCS.S=CBr
barrier: 39 ± 1 kcal/mol
reaction energy: 20 ± 1 kcal/mol

reactant: CCSC(S)Br
product: CC/[S+]=C/S.[Br-]
barrier: 44 ± 1 kcal/mol
reaction energy: 28 ± 1 kcal/mol

reactant: CC1(F)CN[SiH2]COC1
product: C[Si@H]1NC[C@@](C)(F)CO1
barrier: 57 ± 1 kcal/mol
reaction energy: -51 ± 1 kcal/mol

reactant: CC1(F)CN[SiH2]COC1
product: C=C1CN[SiH2]COC1.F
barrier: 58 ± 1 kcal/mol
reaction energy: 19 ± 1 kcal/mol

reactant: CC1(F)CN[SiH2]COC1
product: CC1=CN[SiH2]COC1.F
barrier: 58 ± 1 kcal/mol
reaction energy: 12 ± 1 kcal/mol

reactant: CC1(F)CN[SiH2]COC1
product: C[Si@H]1NC[C@](C)(F)CO1
barrier: 58 ± 1 kcal/mol
reaction energy: -50 ± 1 kcal/mol

reactant: CC1(F)CN[SiH2]COC1
product: CC1=COC[SiH2]NC1.F
barrier: 64 ± 1 kcal/mol
reaction energy: 17 ± 1 kcal/mol

reactant: C=C(C)[C@H](O)C[C@H](Cl)CF
product: C=C(Cl)CF.CC(C)=CO
barrier: 57 ± 1 kcal/mol
reaction energy: 23 ± 1 kcal/mol

reactant: C=C(C)[C@H](O)C[C@H](Cl)CF
product: C=C(C)C(O)C/C=C\F.Cl
barrier: 61 ± 1 kcal/mol
reaction energy: 18 ± 1 kcal/mol

reactant: C=C(C)[C@H](O)C[C@H](Cl)CF
product: C=C(C)/C=C/C(Cl)CF.O
barrier: 67 ± 1 kcal/mol
reaction energy: 9 ± 1 kcal/mol

reactant: C=C(C)[C@H](O)C[C@H](Cl)CF
product: CC1(C)O[C@@H]1C[C@H](Cl)CF
barrier: 70 ± 1 kcal/mol
reaction energy: 8 ± 1 kcal/mol

reactant: C=C(C)[C@H](O)C[C@H](Cl)CF
product: C=C(C)[C@H](O)CC[C@@H](F)Cl
barrier: 73 ± 1 kcal/mol
reaction energy: -2 ± 1 kcal/mol

reactant: C=C(C)[C@H](O)C[C@H](Cl)CF
product: C[C@@]1(O)C[C@H]1C[C@H](Cl)CF
barrier: 81 ± 2 kcal/mol
reaction energy: 7 ± 1 kcal/mol

reactant: C=C(C)[C@H](O)C[C@H](Cl)CF
product: C=CC.O=CCC(Cl)CF
barrier: 89 ± 1 kcal/mol
reaction energy: 16 ± 1 kcal/mol

reactant: C=C(C)[C@H](O)C[C@H](Cl)CF
product: C=C(C)C=O.CC(Cl)CF
barrier: 91 ± 1 kcal/mol
reaction energy: 9 ± 1 kcal/mol